Calculated barriers (gas phase, electronic energies; relative to separate molecules; closed-shell steps only)

B/C=C(\CF)CC(O)Cl

| product | barrier (kJ/mol) | kind |
|---|---|---|
| B/C=C(\CF)CC=O.Cl | 150 ± 3 | loss of hydrogen chloride |
| BCC(=C)CF.O=CCl | 174 ± 3 |  |
| B/C=C(/C=C\O)CF.Cl | 197 ± 3 | loss of hydrogen chloride |
| BC[C@@]1(CF)C[C@H](Cl)O1 | 261 ± 3 |  |
| B/C=C(/C=C/Cl)CF.O | 288 ± 3 | loss of water |
| B/C=C(/C)CF.O=CCl | 374 ± 3 |  |

C=C(C(O)N=O)N(O)CC

| product | barrier (kJ/mol) | kind |
|---|---|---|
| CCN(O)C(C)(C=O)N=O | 187 ± 3 |  |
| C=C(C=O)N(O)CC.N=O | 196 ± 9 |  |
| C/C(=N/O)C(O)N=O.C=C | 238 ± 3 | loss of ethylene |
| C=C(/N=C\C)C(O)N=O.O | 253 ± 3 | loss of water |
| C=C(/C(O)=N\O)N(O)CC | 289 ± 3 | [1,3] hydrogen shift |

C#CC(OCC)C(=N)CC

| product | barrier (kJ/mol) | kind |
|---|---|---|
| C=C=CC(=N)CC.CC=O | 204 ± 3 | loss of acetaldehyde |
| CCOC1=CCN=C1CC | 281 ± 3 |  |
| C=C1CCC(=N)C1OCC | 346 ± 3 |  |
| C#C/C(OCC)=C(\N)CC | 375 ± 3 | [1,3] hydrogen shift |

C[C@@H](CO)[C@@](C)(Cl)C#N

| product | barrier (kJ/mol) | kind |
|---|---|---|
| C=C(C#N)C(C)CO.Cl | 234 ± 3 | loss of hydrogen chloride |
| C/C(C#N)=C(\C)CO.Cl | 238 ± 3 | loss of hydrogen chloride |
| C[C@H]1COC(=N)[C@]1(C)Cl | 255 ± 3 |  |
| C=C(C)C(C)(Cl)C#N.O | 293 ± 3 | loss of water |
| C=CCO.CC(Cl)=C=N | 299 ± 3 |  |
| C/C=C/O.CC(Cl)=C=N | 302 ± 3 |  |
| C[C@]1(Cl)[C]NC[C@H]1CO | 381 ± 3 |  |
| C=O.CCC(C)(Cl)C#N | 394 ± 3 | loss of formaldehyde |

CC1=CC/C(=C\N)O1

| product | barrier (kJ/mol) | kind |
|---|---|---|
| CC(=O)/C=C\C=C\N | 344 ± 2 |  |
| CC1=[O+][C-](C=N)CC1 | 369 ± 2 | [1,5] hydrogen shift |

COC1(S)CCNO1

| product | barrier (kJ/mol) | kind |
|---|---|---|
| COC(=S)CCNO | 149 ± 2 |  |
| CO.S=C1CCNO1 | 157 ± 2 | loss of methanol |
| CCNOC(=S)OC | 325 ± 2 |  |

CN1NCC(=O)C1=O

| product | barrier (kJ/mol) | kind |
|---|---|---|
| C=NN(C)C(=O)C=O | 311 ± 2 |  |
| Cn1[nH]cc(O)c1=O | 315 ± 2 | [1,3] hydrogen shift |
| CN1C(=O)C2(O)CN12 | 365 ± 2 |  |
| CN1N2CC(=O)C12O | 390 ± 2 |  |

BrC1CC[SiH2]1.CC/C(C)=N/C

| product | barrier (kJ/mol) | kind |
|---|---|---|
| CC/C(C)=N\[SiH2]CCC(C)Br | 272 ± 3 |  |